Calculated reactions (gas phase, no zero-point energy; from a machine-learned potential)

C#CCCOC(=O)OC
→ C#CC=C.COC(=O)O: activation energy 48.7 ± 0.4 kcal/mol
→ C=C=CC(=O)OC.C=O: activation energy 68.4 ± 0.4 kcal/mol  (loss of formaldehyde)
→ COC1(O)C=C=CCO1: activation energy 73.1 ± 0.4 kcal/mol
→ C#CCCOC.O=C=O: activation energy 73.3 ± 0.4 kcal/mol  (loss of carbon dioxide)
→ CO/C=C1/CCOC1=O: activation energy 78.2 ± 0.4 kcal/mol
→ COC12OC=C1CCO2: activation energy 81.4 ± 0.4 kcal/mol
→ COC(=O)/C=C1/CCO1: activation energy 83.0 ± 0.4 kcal/mol
→ COC1OC=C=CCO1: activation energy 85.8 ± 0.4 kcal/mol
→ COC1=CC(=O)OCC1: activation energy 90.4 ± 0.4 kcal/mol
→ C#CCC=O.CO[C]O: activation energy 106.4 ± 0.4 kcal/mol

CBCCC1=CCSC1
→ BC.C=CC1=CCSC1: activation energy 29.2 ± 0.6 kcal/mol

CC/N=N/OON=O
→ CC/N=N/O[N+](=O)[O-]: activation energy 10.0 ± 2.1 kcal/mol  ([1,2] shift of a group)

COC(=O)OCB(O)O
→ COC1(O)OCB(O)O1: activation energy 45.8 ± 0.7 kcal/mol
→ CO.O=C1OCB(O)O1: activation energy 58.9 ± 0.6 kcal/mol  (loss of methanol)
→ COC(=O)OB(O)CO: activation energy 63.7 ± 0.6 kcal/mol
→ COB(O)O.O=C1CO1: activation energy 74.3 ± 0.6 kcal/mol
→ COC(=O)OC.O=BO: activation energy 76.3 ± 0.6 kcal/mol
→ CO[C@]1(O)O[C@@H]1B(O)O: activation energy 80.7 ± 0.6 kcal/mol
→ C=O.CB(O)O.O=C=O: activation energy 85.0 ± 0.6 kcal/mol
→ C.O=C=O.O=CB(O)O: activation energy 92.7 ± 0.6 kcal/mol
→ COB(O)COC(=O)O: activation energy 95.4 ± 0.6 kcal/mol